Isomers by computed energy, eV (gas phase, electronic energies; best shapes found)

CC1=C(C(=O)O)CCO1 < C=C(OC)C(=C)C(=O)O < C=C1OCCC1=C(O)O < C=C=C(CCO)C(=O)O < OC1(O)CC2=C1CCO2
0.00, 1.14 ± 0.02, 1.22 ± 0.02, 1.41 ± 0.02, 2.47 ± 0.02

---

CC(=O)NC(OC(C)=O)C(=O)O < CC(=O)OC(/N=C(\C)O)C(=O)O < C=C(O)NC(OC(C)=O)C(=O)O
0.00, 0.62 ± 0.04, 1.13 ± 0.04

---

S=C1CCC2=C1OCCO2 < C=CC1=C(C=S)OCCO1 < CC1C(=S)C2=C1OCCO2 < C=CO/C(=C/C)C(=O)C=S < C/C=C1/OCCOC1=C=S < [C]1SCC=C2OCCOC12
0.00, 0.95 ± 0.03, 1.25 ± 0.03, 1.49 ± 0.03, 1.69 ± 0.03, 2.52 ± 0.03

---

C=CC(NC(F)(F)F)C(=O)O < O=C(O)C1(NC(F)(F)F)CC1 < C[C@@H]1[C@@H](C(=O)O)N1C(F)(F)F
0.00, 0.09 ± 0.03, 0.48 ± 0.03

---

CC1=CN=CC(O)O1 < C=C1C=NCC(O)O1 < CC(=O)/C=N\CC=O < CC(=O)/C=N\C=C\O < C=NCC(=C)OC=O < C=C(/C=N\C)OC=O < C=C(O)/C=N\CC=O < C=C(O)/C=N\C=C\O
0.00, 0.12 ± 0.02, 0.27 ± 0.02, 0.38 ± 0.02, 0.46 ± 0.02, 0.48 ± 0.02, 0.64 ± 0.02, 0.87 ± 0.02

---

O=C=CC1(OCO)CS1 < O=C=C=C(CS)OCO < OC#CC1(OCO)CS1
0.00, 0.21 ± 0.03, 1.45 ± 0.03

---

CC#C/C(CC)=N\CC < CC=C=C(CC)/N=C/C < CC#C/C(=C\C)NCC < C=NC(=C=C(C)C)CC
0.00, 0.09 ± 0.03, 0.16 ± 0.03, 0.22 ± 0.03

---

C=C1S[C@@H](C)N[C@]1(OC)ON < C/C=N/C(OC)(ON)C(C)=S < C=C(S)C(/N=C/C)(OC)ON < CO[C@]1(O[NH-])N[C@H](C)[S+]=C1C
0.00, 0.58 ± 0.03, 0.79 ± 0.03, 1.83 ± 0.03

---

S=C1CC=CC=C1Cl < C=CC1C=C(Cl)C1=S ≈ C=C/C=C\C(Cl)=C=S < Cl[C@@]12[C]S[C@@H](C=C1)C2
0.00, 1.38 ± 0.02, 1.38 ± 0.02, 2.04 ± 0.02

---

CC(=O)ONC(CC(=O)O)C(=O)O < C=C(O)ONC(CC(=O)O)C(=O)O < CC(=O)ONC1C=C(O)OC1(O)O
0.00, 1.03 ± 0.04, 1.22 ± 0.04